Loss of propene: 11 computed examples (electronic energies, gas phase; products apart; closed-shell steps only)

reaction energy, barrier in kJ/mol
- C=CP(C(=C=O)OC)C(C)C → C/C=P/C(=C=O)OC.C=CC: 108 ± 3, 219 ± 3
- C=CCC(C)CCC=O → C/C=C\CC=O.C=CC: 97 ± 2, 252 ± 2
- CC=C=C(F)OC(C)C → C/C=C/C(=O)F.C=CC: -104 ± 3, 138 ± 3
- C=C(C)C(N)(CC)NC → C=CC.CC/C(N)=N/C: 36 ± 3, 323 ± 3
- C=CP(C(=C=O)OC)C(C)C → C=C/P=C(/C=O)OC.C=CC: 71 ± 3, 234 ± 3
- CC(C)ON(C)S → C=CC.CN(O)S: 99 ± 2, 277 ± 2
- CCC[C@@](C)(C(=S)Cl)[C@@H](O)Br → C/C(=C(/S)Cl)C(O)Br.C=CC: 108 ± 3, 193 ± 3
- C=C(C)CC(=O)NCCC → C=C(C)CC(=N)O.C=CC: 131 ± 3, 280 ± 3
- C=C(C)CC(=O)NCCC → C=C(C)CC(N)=O.C=CC: 83 ± 3, 377 ± 3
- C=NCCCC → C=CC.C=NC: 103 ± 2, 235 ± 2
- CCCB(O)CO → C=CC.OBCO: 136 ± 2, 213 ± 2